Computed reactant, transition state and product (gas phase, no zero-point energy; ±0.5 kcal/mol)

CC(O)C(C)(C)CCl → C=CC(C)(C)CCl.O (loss of water)

Start (Å)
C 0.8 -1.8 -0.9
C -0.3 -1.1 -0.1
O -0.3 -1.7 1.2
C -0.1 0.5 0.0
C 1.3 0.8 0.5
C -0.4 1.1 -1.3
C -1.0 1.0 1.1
Cl -2.7 0.6 1.0
H 0.5 -2.8 -1.0
H 1.7 -1.7 -0.4
H 0.9 -1.3 -1.9
H -1.3 -1.2 -0.5
H -1.1 -1.6 1.6
H 1.6 0.2 1.3
H 1.4 1.9 0.7
H 2.0 0.6 -0.3
H -0.3 2.2 -1.2
H -1.4 0.9 -1.6
H 0.3 0.8 -2.1
H -0.7 0.7 2.1
H -1.0 2.1 1.1

Saddle point (Å), 68.7 kcal/mol above the start
C 0.7 -1.8 -0.9
C -0.2 -1.0 -0.3
O 0.3 -1.6 1.5
C -0.1 0.5 -0.1
C 1.3 0.9 0.2
C -0.6 1.2 -1.4
C -1.0 1.0 1.1
Cl -2.7 0.6 0.9
H 0.4 -2.6 -1.4
H 0.8 -2.1 0.4
H 1.6 -1.3 -1.3
H -1.3 -1.3 -0.2
H -0.4 -2.2 1.9
H 1.7 0.5 1.1
H 1.3 2.0 0.4
H 2.0 0.7 -0.6
H -0.5 2.2 -1.3
H -1.6 0.9 -1.6
H 0.1 0.8 -2.2
H -0.6 0.6 2.0
H -1.0 2.1 1.1

Product (Å), 11.5 kcal/mol from the start
C 0.7 -1.8 -0.8
C -0.3 -0.9 -0.7
O 0.6 -1.6 2.4
C -0.2 0.5 -0.4
C 1.3 0.9 -0.1
C -0.7 1.3 -1.6
C -1.0 0.9 0.9
Cl -2.7 0.5 0.8
H 0.5 -2.8 -1.1
H 0.4 -1.9 1.5
H 1.7 -1.5 -0.7
H -1.3 -1.3 -0.9
H 0.2 -2.3 3.0
H 1.7 0.4 0.7
H 1.3 2.0 0.1
H 1.9 0.7 -1.0
H -0.7 2.4 -1.4
H -1.7 1.1 -1.8
H -0.1 1.1 -2.5
H -0.6 0.3 1.7
H -0.9 2.0 1.1

Bond lengths, start to saddle to product (Å; atoms in order): C1–H10 1.09, 1.37, 2.39; C2–O3 1.43, 1.94, 3.37; O3–H10 2.55, 1.29, 0.96


C=CN1C=CNC1 → C=N/C=C\N=C/C

Start (Å)
C -0.7 -2.1 0.8
C -0.8 -1.3 -0.2
N 0.1 -0.3 -0.6
C 1.2 -0.0 0.2
C 1.3 1.3 0.5
N 0.3 2.0 -0.2
C -0.3 1.0 -1.2
H 0.1 -2.1 1.5
H -1.5 -2.8 1.0
H -1.7 -1.3 -0.9
H 1.9 -0.8 0.6
H 2.0 1.8 1.1
H -0.4 2.3 0.4
H 0.2 1.1 -2.1
H -1.4 1.0 -1.3

Saddle point (Å), 46.8 kcal/mol above the start
C -1.0 -1.0 1.0
C -0.7 -1.3 -0.3
N 0.5 -1.1 -0.9
C 1.5 -0.5 -0.2
C 1.3 0.8 0.3
N 0.0 1.3 0.1
C -0.3 1.4 -1.1
H -0.3 -0.8 1.8
H -2.0 -1.3 1.4
H -1.5 -1.8 -0.9
H 2.4 -1.0 -0.1
H 2.1 1.3 0.8
H -0.7 0.9 0.7
H 0.4 1.4 -1.9
H -1.4 1.5 -1.4

Product (Å), 4.2 kcal/mol from the start
C -1.1 -1.0 1.0
C -0.6 -1.5 -0.3
N 0.6 -1.2 -0.8
C 1.5 -0.4 -0.1
C 1.3 0.9 0.2
N 0.2 1.6 0.0
C -0.3 1.8 -1.1
H -0.3 -0.7 1.7
H -1.7 -1.8 1.5
H -1.2 -2.1 -0.9
H 2.5 -0.9 0.0
H 2.2 1.4 0.6
H -1.7 -0.1 0.9
H 0.2 1.4 -2.0
H -1.2 2.4 -1.3

Changing bonds at start, saddle and product (Å; atoms numbered as listed): N3–C7 1.47, 2.66, 3.16; N6–H13 1.01, 1.06, 2.73; C1–H13 4.47, 1.97, 1.09


CC1=NOC=CC1 → C=CC=O.CC#N (retro-[4+2] cycloaddition)

Start (Å)
C -0.3 -2.0 -0.4
C -0.1 -0.6 -0.4
N -0.2 0.0 -1.5
O -0.1 1.4 -1.6
C 0.1 2.1 -0.4
C 0.2 1.6 0.8
C 0.1 0.1 0.9
H -1.2 -2.3 0.2
H -0.5 -2.4 -1.4
H 0.5 -2.5 0.0
H 0.2 3.2 -0.7
H 0.4 2.2 1.6
H -0.7 -0.2 1.6
H 1.0 -0.3 1.4

Saddle point (Å), 24.0 kcal/mol above the start
C -1.0 -1.9 -0.2
C -0.1 -0.7 -0.6
N 0.1 -0.3 -1.7
O 1.2 1.6 -1.3
C 0.6 2.2 -0.4
C 0.2 1.4 0.8
C 0.6 0.0 0.7
H -1.7 -1.5 0.5
H -1.5 -2.3 -1.0
H -0.4 -2.6 0.4
H 0.1 3.2 -0.5
H -0.5 1.7 1.5
H 0.4 -0.6 1.6
H 1.7 -0.1 0.4

Product (Å), -19.7 kcal/mol from the start
C -0.8 -1.8 -0.9
C -1.2 -0.5 -1.5
N -1.5 0.5 -1.9
O 2.1 0.8 -0.5
C 1.0 1.4 -0.3
C 0.2 1.2 0.9
C 0.7 0.6 2.0
H -1.3 -1.9 0.1
H -1.2 -2.6 -1.5
H 0.2 -1.9 -0.8
H 0.6 2.1 -1.1
H -0.8 1.7 0.9
H 0.1 0.5 2.9
H 1.7 0.2 1.9

Bond lengths, start to saddle to product (Å; atoms in order): C2–C7 1.50, 1.68, 4.08; N3–O4 1.41, 2.34, 3.84